Isomers, calculated energies in eV (gas phase, no zero-point energy; best shapes found)

CC(C)=C=O  0.00
CC#COC  1.72 ± 0.01
C=C[C]OC  2.53 ± 0.01
C=[O+]/[C-]=C/C  3.59 ± 0.01

C=CCCc1ccc(C)o1  0.00
C=CCCC#CCC(C)=O  1.31 ± 0.02
C=CCCC1=C=CC(C)O1  2.90 ± 0.02

CC(=C=S=O)CCN  0.00
CS(=O)/C=C1\CCN1  0.04 ± 0.02
CS(=O)C#CCCN  0.63 ± 0.02
C[S+](O)C#C[CH-]CN  1.83 ± 0.02
[CH2-][S+](O)C#CCCN  1.95 ± 0.02

C[C@@H]1C[C@@]2(N)PC[C@@H]1[C@H]2C  0.00
C[C@@H]1CC(=N)[C@H](C)[C@H]1CP  0.32 ± 0.03
CC1=C(N)C[C@@H](C)[C@@H]1CP  0.34 ± 0.03
C[C@@H]1C[C@]2(N)[C@@H](C)[C@]12CP  1.78 ± 0.03